Computed reactions, easiest found (electronic energies, gas phase; relative to separate molecules; products apart, ions in contact; closed-shell steps only)

{
 "reactant": "C=C=C1BCS1.CP(S)CC=S",
 "reactions_kcal_mol": [
  {
   "product": "C=C=C1SC[BH-]1[SH+]P(C)CC=S",
   "barrier": -2,
   "reaction_energy": -12,
   "error": 1,
   "type": "addition"
  },
  {
   "product": "C=C=C(BC(=S)CP(C)S)SC",
   "barrier": 29,
   "reaction_energy": -28,
   "error": 1
  },
  {
   "product": "C/C(=[S+]\\P(C)CC=S)C1=[BH-]CS1",
   "barrier": 43,
   "reaction_energy": -40,
   "error": 2,
   "type": "addition"
  }
 ]
}

---

{
 "reactant": "CC1C=NN=C(F)N1",
 "reactions_kcal_mol": [
  {
   "product": "CC1CN=NC(F)=N1",
   "barrier": 57,
   "reaction_energy": 9,
   "error": 1,
   "type": "[1,5] hydrogen shift"
  },
  {
   "product": "C[C-]1C=NNC(F)=[NH+]1",
   "barrier": 57,
   "reaction_energy": 37,
   "error": 1,
   "type": "hydrogen shift"
  },
  {
   "product": "C/C=C/N=N/C(=N)F",
   "barrier": 62,
   "reaction_energy": 16,
   "error": 2,
   "type": "ring opening"
  },
  {
   "product": "C/C=C\\N=N\\C(=N)F",
   "barrier": 64,
   "reaction_energy": 16,
   "error": 2,
   "type": "ring opening"
  },
  {
   "product": "CC1C=NN=C=N1.F",
   "barrier": 72,
   "reaction_energy": 51,
   "error": 1,
   "type": "loss of hydrogen fluoride"
  }
 ]
}

---

{
 "reactant": "C=C(N)C(S)(CC)CO",
 "reactions_kcal_mol": [
  {
   "product": "CC[C@@]1(CO)S[C@]1(C)N",
   "barrier": 29,
   "reaction_energy": -4,
   "error": 1
  },
  {
   "product": "C=C(N)/C(=C/C)CO.S",
   "barrier": 60,
   "reaction_energy": 20,
   "error": 1,
   "type": "loss of hydrogen sulfide"
  },
  {
   "product": "C/C(N)=C(\\S)CO.C=C",
   "barrier": 65,
   "reaction_energy": 24,
   "error": 2,
   "type": "loss of ethylene"
  },
  {
   "product": "CCC(S)(CO)C(C)=N",
   "barrier": 66,
   "reaction_energy": -2,
   "error": 1,
   "type": "[1,3] hydrogen shift"
  },
  {
   "product": "C=C(N)C(S)CC.C=O",
   "barrier": 95,
   "reaction_energy": 19,
   "error": 1,
   "type": "loss of formaldehyde"
  }
 ]
}

---

{
 "reactant": "CCN1C(=O)[C@@H](Br)NC[C@H]1O",
 "reactions_kcal_mol": [
  {
   "product": "Br.CCN1C(=O)C=NCC1O",
   "barrier": 26,
   "reaction_energy": 17,
   "error": 1,
   "type": "loss of hydrogen bromide"
  },
  {
   "product": "CCNC(=O)C(Br)NCC=O",
   "barrier": 56,
   "reaction_energy": 9,
   "error": 1
  },
  {
   "product": "CC/N=C(\\O)C(Br)NCC=O",
   "barrier": 65,
   "reaction_energy": 23,
   "error": 1
  },
  {
   "product": "CCN1C=CNC(Br)C1=O.O",
   "barrier": 65,
   "reaction_energy": 8,
   "error": 1,
   "type": "loss of water"
  },
  {
   "product": "CC/N=C(\\O)CNC(Br)C=O",
   "barrier": 85,
   "reaction_energy": 22,
   "error": 1
  },
  {
   "product": "CCN1C(O)=C[NH+]=CC1O.[Br-]",
   "barrier": 90,
   "reaction_energy": 27,
   "error": 1,
   "type": "loss of bromide"
  }
 ]
}

---

{
 "reactant": "C=C(N)C(Cl)Cl.CC=C=NC=N",
 "reactions_kcal_mol": [
  {
   "product": "C/C=C(/CC(N)=C(Cl)Cl)NC=N",
   "barrier": 16,
   "reaction_energy": -39,
   "error": 1,
   "type": "addition"
  }
 ]
}

---

{
 "reactant": "C=C(O)OCF.O=C(F)C1NO1",
 "reactions_kcal_mol": [
  {
   "product": "O=C(C[C@@](O)(F)[C@@H]1NO1)OCF",
   "barrier": 5,
   "reaction_energy": -38,
   "error": 1,
   "type": "addition"
  },
  {
   "product": "O=C(C[C@@](O)(F)[C@H]1NO1)OCF",
   "barrier": 8,
   "reaction_energy": -39,
   "error": 1,
   "type": "addition"
  },
  {
   "product": "C=C=O.C=O.F.O=C(F)C1NO1",
   "barrier": 31,
   "reaction_energy": 24,
   "error": 1
  }
 ]
}